Calculated reaction energies (electronic energies, gas phase; relative to separate molecules; machine-learned potential, ±4 kJ/mol)

Reactions of CN1N=C(C(=O)F)S1.O=C1[SiH2]C1F

| product | reaction energy (kJ/mol) |
|---|---|
| C[N+]12S/C(=C(\[O-])F)N1[SiH2]C(F)C2=O | -64 |